Computed reactions and barriers (gas phase, electronic energies; relative to separate molecules; products apart, ions in contact; closed-shell steps only)

CCOC[C@@](F)(PC)[C@H:1]([OH:2])[F:3]>>CCOCC(F)(PC)[CH:1]=[O:2].[FH:3]
broken C1-F3, O2-H4; formed F3-H4
Ea = 47.0 ± 0.8 kcal/mol   ΔE = 13.7 ± 0.8 kcal/mol

CCOC[C@@:1]([C@H](O)F)([F:2])[PH:3]C>>CCOC/[C:1](C(O)F)=[P:3]\C.[FH:2]
broken C1-F2, P3-H4; formed F2-H4
Ea = 60.6 ± 0.8 kcal/mol   ΔE = 11.0 ± 0.8 kcal/mol

CCOC[C@@:1]([C@H](O)F)([F:2])[PH:3]C>>CCOC/[C:1](C(O)F)=[P:3]/C.[FH:2]
broken C1-F2, P3-H4; formed F2-H4
Ea = 60.8 ± 0.8 kcal/mol   ΔE = 14.8 ± 0.8 kcal/mol

CCO[CH2:1][C@@:2](PC)([C@H](O)F)[F:3]>>CCO/[CH:1]=[C:2](/PC)C(O)F.[FH:3]
broken C1-H4, C2-F3; formed F3-H4
Ea = 61.7 ± 0.8 kcal/mol   ΔE = 7.0 ± 0.8 kcal/mol

CP[C@](F)(C[O:2][CH2:1]C)[C@@H](F)[OH:3]>>CP[C@](F)(C[OH:2])[C@@H](F)[O:3][CH2:1]C
broken C1-O2, O3-H4; formed C1-O3, O2-H4
Ea = 76.0 ± 0.8 kcal/mol   ΔE = 1.9 ± 0.8 kcal/mol

CCO[CH2:1][C@:2](F)([C@H](O)F)[PH:3]C>>C/[P:3]=[C:2](/F)C(O)F.CCO[CH3:1]
broken C1-C2, P3-H4; formed C1-H4
Ea = 84.8 ± 0.8 kcal/mol   ΔE = 30.2 ± 0.8 kcal/mol

* * *

CO[C@@]1(Br)[C@@H](Cl)[CH2:1][C@@:2]1(C#N)[Br:3]>>CO[C@@]1(Br)[C@@H](Cl)[CH:1]=[C:2]1C#N.[BrH:3]
broken C1-H4, C2-Br3; formed Br3-H4
Ea = 59.1 ± 2.2 kcal/mol   ΔE = 17.6 ± 0.8 kcal/mol

CO[C@]1(Br)[C@@](Br)(C#N)[CH2:3][C@@H:1]1[Cl:2]>>CO[C@]1(Br)[C@@](Br)(C#N)[CH:3]=[CH:1]1.[ClH:2]
broken C1-Cl2, C3-H4; formed Cl2-H4
Ea = 66.0 ± 0.8 kcal/mol   ΔE = 20.9 ± 0.8 kcal/mol

CO[C@@]1(Br)[C@@H:1](Cl)[CH2:2][C@:3]1(Br)C#N>>CO[C@@](Br)([C:1](Cl)=[CH2:2])[C@H:3](Br)C#N
broken C1-H4, C2-C3; formed C3-H4
Ea = 80.6 ± 2.1 kcal/mol   ΔE = 2.0 ± 0.8 kcal/mol

* * *

Cl/C=[C:1]1\C=C[NH:2]1>>ClC=[C:1]=CC=[NH:2]
broken C1-N2
Ea = 32.2 ± 0.4 kcal/mol   ΔE = -5.4 ± 0.4 kcal/mol

Cl/[CH:1]=C1/NC=[CH:2]1>>Cl[C@H:1]1C2=[NH+][CH-][C@@H:2]21
formed C1-C2
Ea = 52.9 ± 0.4 kcal/mol   ΔE = 48.1 ± 0.4 kcal/mol

Cl/[CH:1]=C1\C=C[NH:2]1>>Cl[CH2:1]C1=CC=[N:2]1
broken N2-H3; formed C1-H3
Ea = 68.9 ± 0.4 kcal/mol   ΔE = 23.8 ± 0.4 kcal/mol

* * *

ClCCC=[NH:2].O=C=C1N=C[C][NH:1]1>>ClCCC=[NH2+:2].O=C=C1[N-]C=C=[N:1]1
broken N1-H3; formed H3-N2
Ea = 33.4 ± 2.2 kcal/mol   ΔE = 25.3 ± 2.2 kcal/mol

C(=[O:1])=[C:2]1[NH:3][C:4][CH:6]=[N:5]1.ClCC[CH:8]=[NH:7]>>ClCC[CH:8]([O:1]C#[C:2][N+:3]#[C-:4])[NH2:7].[N:5]#[CH:6]
broken C2-N5, N3-H9, C4-C6; formed O1-C8, H9-N7
Ea = 68.4 ± 0.8 kcal/mol   ΔE = 11.8 ± 0.8 kcal/mol

* * *

C[C@H]1CN[C@H:2]([O:1]C)[CH2:3]1>>CC1CN[CH:2]=[CH:3]1.C[OH:1]
broken O1-C2, C3-H4; formed O1-H4
Ea = 57.6 ± 0.6 kcal/mol   ΔE = 19.2 ± 0.6 kcal/mol

CO[C@@H:1]1[CH2:2][C@@H](C)C[NH:3]1>>CO/[CH:1]=[N:3]\CC(C)[CH3:2]
broken C1-C2, N3-H4; formed C2-H4
Ea = 94.4 ± 2.1 kcal/mol   ΔE = 6.8 ± 0.6 kcal/mol

C[C@H]1CN[C@H:3]([O:2][CH3:1])[CH2:4]1>>CC(CN[CH:3]=[O:2])[CH2:4][CH3:1]
broken C1-O2, C3-C4; formed C1-C4
Ea = 115.5 ± 2.1 kcal/mol   ΔE = -19.3 ± 0.6 kcal/mol

* * *

CCN([C@@H](C)F)[C@@H:1]([OH:2])[F:3]>>CCN(C(C)F)[CH:1]=[O:2].[FH:3]
broken C1-F3, O2-H4; formed F3-H4
Ea = 24.0 ± 0.6 kcal/mol   ΔE = -3.1 ± 0.6 kcal/mol

CC[N:1]([C@@H](C)F)[C@H:2](F)[OH:3]>>CC[NH:1]C(C)F.F[CH:2]=[O:3]
broken N1-C2, O3-H4; formed N1-H4
Ea = 38.0 ± 0.6 kcal/mol   ΔE = 7.8 ± 0.6 kcal/mol

C[C@@H](F)[N:2]([CH2:1]C)[C@@H:3](O)[F:4]>>CC(F)/[N:2]=[CH:3]/O.C[CH2:1][F:4]
broken C1-N2, C3-F4; formed C1-F4
Ea = 87.2 ± 0.6 kcal/mol   ΔE = 12.3 ± 0.6 kcal/mol

CC[N:1]([C@@H:2](C)F)[C@@H:3](O)[F:4]>>CC/[N:1]=[CH:3]/O.C[CH:2](F)[F:4]
broken N1-C2, C3-F4; formed C2-F4
Ea = 93.0 ± 0.6 kcal/mol   ΔE = 9.9 ± 0.6 kcal/mol

* * *

C=[C:1]=C=[C:2]1SC[CH:3]1[CH3:4]>>C=[CH:1]C#[C:2]SC[CH:3]=[CH2:4]
broken C2-C3, C4-H5; formed C1-H5
Ea = 51.4 ± 0.6 kcal/mol   ΔE = 0.8 ± 0.6 kcal/mol

C=C=C=[C:1]1[S:2][CH2:3][CH:4]1C>>C=C=C=[C:1]=[S:2].C[CH:4]=[CH2:3]
broken C1-C4, S2-C3
Ea = 59.6 ± 2.1 kcal/mol   ΔE = 24.5 ± 0.6 kcal/mol

C=C=[C:1]=C1SC[CH:2]1C>>C=C=[CH:1]C1=[C:2](C)CS1
broken C2-H3; formed C1-H3
Ea = 82.3 ± 0.6 kcal/mol   ΔE = -8.1 ± 0.6 kcal/mol

* * *

COP(OC)([CH2:1]Br)=[O:2]>>COP(OC)(=[CH:1]Br)[OH:2]
broken C1-H3; formed O2-H3
Ea = 62.5 ± 0.6 kcal/mol   ΔE = 41.2 ± 0.6 kcal/mol

CO[P:2](OC)([CH2:1][Br:4])=[O:3]>>CO[P:2]1(OC)([Br:4])[CH2:1][O:3]1
broken C1-Br4; formed C1-O3, P2-Br4
Ea = 63.4 ± 0.6 kcal/mol   ΔE = 45.2 ± 0.6 kcal/mol

CO[P:1](CBr)(O[CH3:3])=[O:2]>>CO[P:1]1(CBr)([OH:2])O[CH2:3]1
broken C3-H4; formed P1-C3, O2-H4
Ea = 67.8 ± 0.6 kcal/mol   ΔE = 48.1 ± 0.6 kcal/mol

CO[P:2](=O)([CH2:1]Br)[O:3]C>>CO/[P+:2]([O-])=[CH:1]\Br.C[OH:3]
broken C1-H4, P2-O3; formed O3-H4
Ea = 75.4 ± 0.6 kcal/mol   ΔE = 73.6 ± 0.6 kcal/mol

CO[P:1](=O)(CBr)[O:2][CH3:3]>>CO[PH:1](=O)CBr.[O:2]=[CH2:3]
broken P1-O2, C3-H4; formed P1-H4
Ea = 103.1 ± 0.6 kcal/mol   ΔE = 45.6 ± 0.6 kcal/mol